Calculated reactions and barriers (gas phase, no zero-point energy; reactants and products apart; closed-shell steps only)

C[C:4]1=[CH:5]C1(O)F.FC(=[O:1])[N:2]1C=[N:3]1>>C[C@:4]12[C@](O)(F)[C@H:5]1[O:1]C(F)=[N:2]C=[N:3]2
broken N2–N3; formed O1–C5, N3–C4
reaction energy -3.38 ± 0.04 eV; barrier 1.01 ± 0.09 eV

---

CC/C([CH2:1][S:2][CH3:3])=[C:4](\S)C(C)C>>CCC(=[CH2:1])[CH:4](S)C(C)C.[S:2]=[CH2:3]
broken C1–S2, C3–H5; formed C4–H5
reaction energy 1.28 ± 0.03 eV; barrier 1.94 ± 0.03 eV

CC/[C:1](CSC)=C(/C(C)C)[SH:2]>>CC[CH:1](CSC)C(C(C)C)=[S:2]
broken S2–H3; formed C1–H3
reaction energy -0.09 ± 0.03 eV; barrier 2.20 ± 0.03 eV

CC/C(=C(\S)[CH:3](C)C)[CH2:1][S:2]C>>CCC(C(S)=[C:3](C)C)=[CH2:1].C[SH:2]
broken C1–S2, C3–H4; formed S2–H4
reaction energy 0.87 ± 0.03 eV; barrier 2.48 ± 0.09 eV

CSC/C(=C(\C(C)C)[SH:3])[CH2:2][CH3:1]>>CSCC(C(C(C)C)=[S:3])=[CH2:2].[CH4:1]
broken C1–C2, S3–H4; formed C1–H4
reaction energy 0.70 ± 0.03 eV; barrier 2.78 ± 0.03 eV

CC/C(CSC)=[C:1](\[SH:2])[CH:3](C)C>>CCC(CSC)=[C:1]=[S:2].C[CH2:3]C
broken C1–C3, S2–H4; formed C3–H4
reaction energy 1.04 ± 0.03 eV; barrier 3.07 ± 0.03 eV

---

C[C@H:1]1C[C@:2](C)(C=[O:3])[S:4]1>>C[C:1](C/[C:2](C)=C\[OH:3])=[S:4]
broken C1–H5, C2–S4; formed O3–H5
reaction energy 0.29 ± 0.02 eV; barrier 2.52 ± 0.09 eV

C[C@H]1C[C@:1](C)([CH:2]=O)[S:3]1>>CC(C[C:1](C)=[C:2]=O)[SH:3]
broken C1–S3, C2–H4; formed S3–H4
reaction energy 0.32 ± 0.02 eV; barrier 3.41 ± 0.03 eV

---

CNC(=[O:1])[PH2:2]>>CNC([OH:1])=[PH:2]
broken P2–H3; formed O1–H3
reaction energy 0.56 ± 0.02 eV; barrier 1.85 ± 0.02 eV

C[NH:1]C(P)=[O:2]>>C/[N:1]=C(\P)[OH:2]
broken N1–H3; formed O2–H3
reaction energy 0.56 ± 0.02 eV; barrier 1.96 ± 0.02 eV

C[NH:1][C:2](=O)[PH2:3]>>C[NH2:1].O=[C:2]=[PH:3]
broken N1–C2, P3–H4; formed N1–H4
reaction energy 1.05 ± 0.02 eV; barrier 2.37 ± 0.02 eV

C[NH:1][C:2](=O)[PH2:3]>>C[N:1]=[C:2]=O.[PH3:3]
broken N1–H4, C2–P3; formed P3–H4
reaction energy 0.68 ± 0.02 eV; barrier 2.97 ± 0.02 eV

PC([NH:2][CH3:1])=[O:3]>>PC(=[NH:2])[O:3][CH3:1]
broken C1–N2; formed C1–O3
reaction energy 0.73 ± 0.02 eV; barrier 3.10 ± 0.02 eV

CN[C:1](=[O:2])[PH2:3]>>CN[CH:1]1[O:2][PH:3]1
broken P3–H4; formed C1–H4, O2–P3
reaction energy 0.99 ± 0.02 eV; barrier 3.43 ± 0.02 eV

---

CCC(O)N(O)C(=[NH:1])[SH:2]>>CCC(O)N(O)C([NH2:1])=[S:2]
broken S2–H3; formed N1–H3
reaction energy -0.77 ± 0.03 eV; barrier 1.14 ± 0.03 eV

CC[CH:1]([OH:2])[N:3](O)C(S)=[NH:4]>>CC[CH:1]=[O:2].O/[N:3]=C(\S)[NH2:4]
broken C1–N3, O2–H5; formed N4–H5
reaction energy 0.18 ± 0.03 eV; barrier 1.41 ± 0.03 eV

CC[CH:1]([OH:2])[N:3](O)C(S)=[NH:4]>>CC[CH:1]=[O:2].O/[N:3]=C(/S)[NH2:4]
broken C1–N3, O2–H5; formed N4–H5
reaction energy 0.16 ± 0.03 eV; barrier 1.83 ± 0.03 eV

C[CH2:1][CH:2](O)[N:3](O)C(S)=[NH:4]>>C/[CH:1]=[CH:2]/O.O/[N:3]=C(/S)[NH2:4]
broken C1–H5, C2–N3; formed N4–H5
reaction energy 0.54 ± 0.03 eV; barrier 2.52 ± 0.03 eV

CCC(O)[N:1]([OH:2])[C:3](=N)[SH:4]>>CCC(O)[N:1]([C:3](=N)[OH:2])[SH:4]
broken N1–O2, C3–S4; formed N1–S4, O2–C3
reaction energy -1.59 ± 0.03 eV; barrier 3.06 ± 0.09 eV

---

O=[C:4]=C=[N:3][CH:2]1NCC1=[CH2:1]>>O=[C:4](C#[N:3])[CH2:1]C1=[CH:2]NC1
broken C2–N3; formed C1–C4
reaction energy -1.85 ± 0.03 eV; barrier 0.38 ± 0.03 eV

O=C=[C:4]=N[CH:3]1NC[C:2]1=[CH2:1]>>O=C=[CH:4]/N=[CH:3]/NC[C:2]#[CH:1]
broken C1–H5, C2–C3; formed C4–H5
reaction energy -0.99 ± 0.03 eV; barrier 1.89 ± 0.03 eV

O=C=[C:4]=N[CH:3]1NC[C:2]1=[CH2:1]>>O=C=[C:4]1N=[C:3]2NC[CH:2]2[CH2:1]1
broken C3–H5; formed C1–C4, C2–H5
reaction energy -1.58 ± 0.03 eV; barrier 2.20 ± 0.03 eV